Calculated start, saddle point and product (gas phase, electronic energies; ±0.03 eV)

C[C@]12[C@@H](O)[C@@H]1[C@@]2(Br)C#N → CC(/C=C(/Br)C#N)=C\O

Reactant (Å):
C -0.94 1.41 -0.10
C 0.06 0.31 -0.11
C 1.12 -0.04 0.87
O 0.92 0.54 2.12
C 0.14 -1.10 0.47
C 0.20 -0.87 -0.98
Br 1.82 -1.23 -2.04
C -0.97 -1.24 -1.75
N -1.92 -1.51 -2.35
H -0.58 2.25 -0.69
H -1.10 1.75 0.92
H -1.89 1.07 -0.51
H 2.15 -0.13 0.56
H 1.61 0.24 2.71
H -0.55 -1.69 1.05

Transition state (Å), 1.64 eV above it:
C -1.24 0.99 0.30
C -0.12 0.00 0.31
C 1.14 0.35 0.75
O 1.31 1.47 1.46
C -0.33 -1.51 0.39
C 0.07 -1.20 -0.90
Br 1.77 -1.76 -1.71
C -0.86 -0.85 -1.95
N -1.59 -0.57 -2.80
H -0.94 1.94 -0.15
H -1.55 1.18 1.32
H -2.09 0.59 -0.25
H 1.98 -0.33 0.64
H 2.23 1.55 1.73
H 0.27 -2.12 1.05

Product (Å), at -1.21 eV:
C -1.03 0.98 -0.01
C 0.16 0.19 0.44
C 0.82 0.50 1.58
O 0.45 1.53 2.37
C 0.68 -0.94 -0.29
C 0.24 -1.47 -1.44
Br 1.12 -2.97 -2.19
C -0.87 -1.03 -2.21
N -1.77 -0.71 -2.87
H -0.86 1.41 -1.00
H -1.23 1.79 0.69
H -1.91 0.35 -0.07
H 1.68 -0.07 1.90
H 1.03 1.59 3.12
H 1.55 -1.43 0.15

Changing bonds at start, saddle and product (Å; atoms numbered as listed): C2-C6 1.48, 1.72, 2.52; C3-C5 1.50, 2.40, 2.36